Calculated reactions, lowest barriers found (gas phase, no zero-point energy; products apart; closed-shell steps only; ±0.7 kcal/mol)

reactant: C/C=C(\N)C(=C=O)C(=S)CC
product: CCC(=S)[C@@H]1C(=N)[C@@H](C)C1=O
barrier: 74.0 kcal/mol
reaction energy: +7.3 kcal/mol

reactant: C/C=C(\N)C(=C=O)C(=S)CC
product: CC/C(N)=C1\C(=O)CCC1=S
barrier: 79.7 kcal/mol
reaction energy: -38.5 kcal/mol

---

reactant: CCS/C=C(/C)CSC
product: C=C(C)CSCC.C=S
barrier: 46.4 kcal/mol
reaction energy: +28.8 kcal/mol

reactant: CCS/C=C(/C)CSC
product: C=C.CSCC(C)C=S
barrier: 52.6 kcal/mol
reaction energy: +29.7 kcal/mol

reactant: CCS/C=C(/C)CSC
product: CC.CS/C=C(\C)C=S
barrier: 64.9 kcal/mol
reaction energy: +14.7 kcal/mol